[4+2] cycloaddition: 6 computed examples (electronic energies, gas phase; relative to separate molecules; ±0.04 eV)

reaction energy in eV
C#CC#C.C=CC(C)=S>>C#CC1=CSC(C)=CC1  -2.45
C=C(Cl)C(C)=S.CC1(C=N)C=N1>>CC1=C(Cl)C[C@@H]([C@]2(C)C=N2)NS1  -1.32
C#CC(S)C=C.C=c1ooc(=S)c1=C>>C=CC(S)C1=CCc2ooc(=S)c2C1  -3.23
C#CC(=C)C=O.C=CN=C=CC>>C#CC1=COC(C)/C(=N\C=C)C1  -1.66
C#CC(C)N=C.C=C1C=CC1F>>C=N[C@@H](C)C1=CCC2=C[C@H]1[C@H]2F  -0.63
C=C/C=C(/F)Br.CC=C=NC=N>>C[C@@H]1CC=C[C@@](F)(Br)/C1=N/C=N  -2.24